Calculated reaction path (electronic energies, gas phase; ±3 kJ/mol)

C[C@]1(CO)C(=O)OC[SiH2][C@@H]1Cl → C[C@@]1(CO)C[Si@@H](Cl)COC1=O

22
reactant, positions in Å
C -1.46 -1.57 -0.68
C -0.42 -0.53 -0.24
C 0.59 -0.31 -1.39
O 1.19 -1.51 -1.83
C 0.37 -1.08 0.95
O 0.48 -2.27 1.11
O 1.00 -0.27 1.82
C 1.40 1.09 1.53
Si 0.11 2.13 0.62
C -1.11 0.81 0.08
Cl -2.25 0.61 1.46
H -2.01 -1.17 -1.53
H -0.98 -2.49 -0.97
H -2.15 -1.78 0.13
H 0.05 0.10 -2.25
H 1.35 0.42 -1.10
H 1.43 -2.04 -1.06
H 2.34 1.05 0.97
H 1.62 1.51 2.51
H 0.75 2.79 -0.54
H -0.53 3.13 1.47
H -1.72 1.09 -0.78

22
transition state, 206 kJ/mol above the reactant
C -1.41 -1.51 -0.81
C -0.34 -0.51 -0.37
C 0.74 -0.36 -1.52
O 1.18 -1.60 -1.97
C 0.46 -1.09 0.81
O 0.65 -2.28 0.83
O 1.01 -0.36 1.78
C 1.16 1.08 1.80
Si -0.23 2.01 0.95
C -0.95 0.81 -0.17
Cl -1.95 1.07 2.17
H -1.88 -1.15 -1.72
H -0.97 -2.48 -1.00
H -2.17 -1.61 -0.03
H 0.27 0.15 -2.37
H 1.55 0.27 -1.14
H 1.43 -2.14 -1.21
H 2.13 1.32 1.36
H 1.20 1.33 2.86
H 0.51 2.30 -0.45
H -0.57 3.39 1.31
H -1.76 1.05 -0.85

22
product, -196 kJ/mol relative to the reactant
C -1.14 -1.10 0.09
C 0.05 -0.35 -0.51
C 0.30 -0.88 -1.93
O 0.48 -2.27 -2.00
C 1.31 -0.60 0.31
O 2.19 -1.33 -0.07
O 1.52 0.04 1.49
C 0.48 0.77 2.18
Si -0.45 1.94 1.05
C -0.22 1.17 -0.62
Cl -2.42 1.97 1.63
H -2.04 -0.88 -0.49
H -0.96 -2.17 0.04
H -1.34 -0.84 1.13
H -0.58 -0.65 -2.53
H 1.15 -0.34 -2.36
H 1.31 -2.44 -1.53
H 1.02 1.29 2.97
H -0.19 0.06 2.67
H 0.63 1.65 -1.12
H 0.05 3.32 1.14
H -1.09 1.34 -1.26

Changing bonds at start, saddle and product (Å; atoms numbered as listed): Si9–H20 1.48, 1.61, 2.44; C10–Cl11 1.80, 2.56, 3.24; Si9–Cl11 2.94, 2.31, 2.05; C10–H20 2.79, 2.10, 1.09


CC(=N)C#CC(C)(C)C(C)=S → CC(=N)C(=C=C(C)C)C(C)=S ([1,3] shift of a group)

24
reactant, positions in Å
C -2.79 -0.80 2.28
C -1.88 -1.65 1.46
N -1.93 -2.93 1.55
C -0.96 -0.96 0.58
C -0.20 -0.37 -0.16
C 0.70 0.34 -1.07
C 0.08 0.33 -2.47
C 2.06 -0.39 -1.12
C 0.92 1.75 -0.51
C 1.53 1.81 0.86
S 0.57 3.09 -1.35
H -3.38 -0.15 1.63
H -3.44 -1.43 2.87
H -2.21 -0.15 2.93
H -1.25 -3.35 0.92
H -0.05 -0.70 -2.79
H -0.88 0.83 -2.47
H 0.74 0.84 -3.17
H 2.75 0.18 -1.74
H 1.93 -1.38 -1.55
H 2.49 -0.50 -0.12
H 1.37 2.79 1.30
H 2.61 1.65 0.77
H 1.13 1.04 1.51

24
transition state, 220 kJ/mol above the reactant
C -2.42 0.81 2.01
C -1.94 -0.50 1.46
N -2.44 -1.60 1.86
C -0.87 -0.46 0.46
C -0.13 -1.17 -0.33
C 0.81 -0.52 -1.20
C 0.37 -0.23 -2.62
C 2.27 -0.85 -1.09
C 0.17 0.65 -0.06
C 1.22 0.94 0.99
S -0.71 1.94 -0.79
H -2.84 1.42 1.21
H -3.17 0.60 2.77
H -1.60 1.37 2.44
H -2.00 -2.39 1.38
H 0.69 -1.05 -3.26
H -0.70 -0.09 -2.69
H 0.85 0.70 -2.95
H 2.86 0.03 -1.35
H 2.53 -1.64 -1.80
H 2.55 -1.18 -0.09
H 0.76 1.55 1.77
H 2.03 1.53 0.55
H 1.63 0.04 1.44

24
product, -8 kJ/mol relative to the reactant
C -2.07 0.35 2.14
C -0.97 -0.40 1.44
N -0.81 -1.64 1.71
C -0.18 0.34 0.40
C 0.22 -0.30 -0.68
C 0.64 -0.93 -1.75
C -0.19 -0.97 -3.00
C 1.97 -1.62 -1.78
C 0.19 1.77 0.58
C 0.48 2.22 1.98
S 0.30 2.79 -0.68
H -2.54 1.08 1.48
H -2.82 -0.36 2.49
H -1.68 0.88 3.01
H -0.03 -2.01 1.17
H -0.40 -2.00 -3.28
H -1.13 -0.44 -2.88
H 0.36 -0.51 -3.82
H 2.59 -1.18 -2.57
H 1.85 -2.68 -2.01
H 2.50 -1.52 -0.84
H -0.42 2.61 2.45
H 1.21 3.03 1.96
H 0.85 1.40 2.60

Bond lengths, start to saddle to product (Å; atoms in order): C6–C9 1.54, 1.75, 3.59; C4–C9 3.48, 1.61, 1.49